[R]C(O)(O)CCl (loss of water): calculated barriers against R (electronic energies, gas phase; lowest routes found; ±0.02 eV)

R = hydroxymethyl: OCC(O)(O)CCl → O.O=C(CO)CCl

barrier, eV
CC(C)(C)C(O)(O)CCl → CC(C)(C)C(=O)CCl.O: 1.98
OC(O)(CCl)c1ccncc1 → O.O=C(CCl)c1ccncc1: 2.08
OCC(O)(O)CCl → O.O=C(CO)CCl: 2.12
OC(O)(CCl)C(F)F → O.O=C(CCl)C(F)F: 2.05
N#CC(O)(O)CCl → N#CC(=O)CCl.O: 2.03